Loss of ketene: 4 computed examples (electronic energies, gas phase; products apart; closed-shell steps only; from a machine-learned potential, ±0.6 kcal/mol)

(reaction energy, barrier; kcal/mol)
CC(=O)N(O)C#CO>>C=C=O.OC=C=NO  17.3  43.9
CC(=O)O/C=C\N=[N+]=[N-]>>C=C=O.[N-]=[N+]=NCC=O  31.9  67.9
O=C=NCC=O>>C=C=O.N#CO  38.5  83.6
C=C(O)C1=CCC=N1>>C1=CN=CC1.C=C=O  22.4  112.5